Isomers by computed energy, kcal/mol (gas phase, no zero-point energy; best shapes found; ±0.6 kcal/mol)

CC(F)C(=O)CCO < O=C(CCO)CCF < OC/C=C(\O)CCF < OC/C=C(/O)CCF < OCC/C(O)=C/CF < OC1(CCF)CCO1
0.0, 1.7, 10.5, 13.0, 14.5, 15.3

NC(N)=C1CCCS1 < CCCC(=S)C(=N)N < CCCC1(S)NC1=N
0.0, 5.0, 40.0

COC1=CO[C@@H](N)[C@@H]1C < CO/C(C=O)=C/C(C)N ≈ CC/C(=C\OC=N)OC < CO/C(=C/O)C(C)C=N < CO[C@@H]1[C@@H]2O[C@@H](N)[C@]12C
0.0, 7.9, 7.9, 12.7, 31.7

CC/C(=C\N(C)[SiH3])CN < CCC1(CN(C)[SiH3])CN1 < CCC([SiH3])(/C=N\C)CN < CCC([C]N(C)[SiH3])CN
0.0, 11.6, 16.6, 39.2